Computed reactions, easiest found (gas phase, electronic energies; products apart; closed-shell steps only)

Reactions of CC(=O)/C(CN)=C(/Br)CCl
* C/C(O)=C(CN)/C(Br)=C/Cl, activation energy 1.38 ± 0.03 eV, ΔE +0.30 ± 0.03 eV
* C/C(O)=C(CN)/C(Br)=C\Cl, activation energy 1.49 ± 0.03 eV, ΔE +0.29 ± 0.03 eV
* C=N.CC(O)=C=C(Br)CCl, activation energy 2.33 ± 0.03 eV, ΔE +1.96 ± 0.03 eV
* C=C(Br)/C(=C\N)C(C)=O.Cl, activation energy 2.64 ± 0.03 eV, ΔE +0.13 ± 0.03 eV
* C=C(O)/C(CN)=C(/Br)CCl, activation energy 2.93 ± 0.03 eV, ΔE +0.45 ± 0.03 eV
* NC[C@]1([C@@H](Br)CCl)CC1=O, activation energy 2.96 ± 0.04 eV, ΔE +0.96 ± 0.03 eV

Reactions of C[C@H]1C[C@@H]1C1=C(O)CNCO1
* CCC/C=C1\OCNCC1=O, activation energy 2.00 ± 0.03 eV, ΔE -0.69 ± 0.03 eV
* CC(C)/C=C1\OCNCC1=O, activation energy 2.14 ± 0.03 eV, ΔE -0.73 ± 0.03 eV
* C=NC/C(O)=C(\O)[C@H]1C[C@@H]1C, activation energy 2.24 ± 0.03 eV, ΔE +0.46 ± 0.03 eV
* CCC/C=C1/OCNCC1=O, activation energy 2.25 ± 0.09 eV, ΔE -0.58 ± 0.03 eV
* CC(C)/C=C1/OCNCC1=O, activation energy 2.28 ± 0.03 eV, ΔE -0.62 ± 0.03 eV
* C=NC[C@H](O)C(=O)[C@H]1C[C@@H]1C, activation energy 2.33 ± 0.03 eV, ΔE -0.10 ± 0.03 eV
* C=NC[C@@H](O)C(=O)[C@H]1C[C@@H]1C, activation energy 2.47 ± 0.03 eV, ΔE -0.17 ± 0.03 eV
* C=C(O)[C@H](OC=N)[C@H]1C[C@@H]1C, activation energy 3.49 ± 0.04 eV, ΔE -0.01 ± 0.03 eV

Reactions of CS[C@]12C[C@H]1[C@@]2(O)CN
* C=C(/C=C(\O)CN)SC, activation energy 2.18 ± 0.03 eV, ΔE -1.28 ± 0.03 eV
* C[SH+][C-]1CC1C(=O)CN, activation energy 2.20 ± 0.03 eV, ΔE +1.58 ± 0.03 eV
* CSC1(/C(O)=C\N)CC1, activation energy 2.51 ± 0.03 eV, ΔE -0.80 ± 0.03 eV
* CSC12CC1=C2CN.O, activation energy 3.32 ± 0.03 eV, ΔE +1.75 ± 0.03 eV

Reactions of CC(N)(O)C(C)(C)CNO
* CC(=N)C(C)(C)CNO.O, activation energy 1.92 ± 0.03 eV, ΔE +0.37 ± 0.03 eV
* CC(N)(O)C(C)(C)C=N.O, activation energy 2.51 ± 0.03 eV, ΔE -1.36 ± 0.03 eV
* C.CC(C)(C[NH2+][O-])C(N)=O, activation energy 2.70 ± 0.03 eV, ΔE +0.34 ± 0.03 eV
* CC(C)CNO.CC(N)=O, activation energy 3.38 ± 0.03 eV, ΔE -0.19 ± 0.03 eV
* C.CC(C)(CNO)C(N)=O, activation energy 3.38 ± 0.03 eV, ΔE -0.31 ± 0.03 eV
* CC(=N)O.CC(C)CNO, activation energy 3.99 ± 0.03 eV, ΔE +0.27 ± 0.03 eV